Loss of formaldehyde, calculated (gas phase, electronic energies; products apart; closed-shell steps only)

barrier, reaction energy in kcal/mol
- CC1=NCC(C)/C1=C\CO → C=C1C(C)=NCC1C.C=O: 71.5 ± 2.2, 19.7 ± 0.7
- O=CN1CCN=C1F → C=O.FC1=NCC=N1: 76.5 ± 0.6, 34.7 ± 0.6
- C=C1C[SiH2]CCB1CO → C=C1BCC[SiH2]C1.C=O: 82.4 ± 0.8, 25.2 ± 0.6
- CCN(C)C(C)C#CCO → C#CC(C)N(C)CC.C=O: 89.8 ± 0.7, 18.1 ± 0.7
- COC(C)(F)OCCP → C=O.CC(F)OCCP: 93.1 ± 0.7, 20.7 ± 0.6
- CO/C(C)=C(\C)[SiH2]C → C/C=C(/C)[SiH2]C.C=O: 94.9 ± 0.6, 13.6 ± 0.6